Computed barriers and reaction energies (gas phase, no zero-point energy; reactants and products apart; ±3 kJ/mol)

CB[NH:1]C1=[CH:2]C1.OC1([CH:4]=[NH:3])CC1>>CB/[N:1]=C1/C[C@H:2]1[C@H:4](C1(O)CC1)[NH2:3]
broken N1–H5; formed C2–C4, H5–N3
activation energy 144 kJ/mol, reaction energy -103 kJ/mol

CBN[C:1]1=[CH:2]C1.N=CC1([OH:3])CC1>>CBN[C:1]1([O:3]C2(C=N)CC2)C[CH2:2]1
broken O3–H4; formed C1–O3, C2–H4
activation energy 161 kJ/mol, reaction energy -162 kJ/mol

CBN[C:1]1=[CH:2]C1.N=CC1([OH:3])CC1>>CBN[C@@H:1]1C[C@H:2]1[O:3]C1(C=N)CC1
broken O3–H4; formed C1–H4, C2–O3
activation energy 222 kJ/mol, reaction energy -139 kJ/mol


C/[CH:1]=C\[S:2][C:3]1([CH3:4])OCC[SiH2]1>>C1C[SiH2][C:3](=[CH2:4])O1.C[CH2:1]C=[S:2]
broken S2–C3, C4–H5; formed C1–H5
activation energy 189 kJ/mol, reaction energy 99 kJ/mol

C/C=C\[S:1][C:2]1([CH3:3])OCC[SiH2]1>>C/C=C\[SH:1].C1C[SiH2][C:2](=[CH2:3])O1
broken S1–C2, C3–H4; formed S1–H4
activation energy 225 kJ/mol, reaction energy 102 kJ/mol

C/C=C\[S:1][C:2]1(C)OCC[SiH2:3]1>>C/C=C\[SH:1].C[C:2]1=[SiH:3]CCO1
broken S1–C2, Si3–H4; formed S1–H4
activation energy 253 kJ/mol, reaction energy 188 kJ/mol